Partners for CC(Cl)P(C)C: lowest calculated barriers found (electronic energies, gas phase; reactants and products apart; closed-shell steps only)

| partner | products | barrier (kcal/mol) | reaction energy (kcal/mol) |
|---|---|---|---|
| formaldehyde oxide | CC(Cl)P1(C)(C)COO1 | -6.1 ± 0.6 | -40.3 ± 0.7 |
| formonitrile oxide | C#N.CC(Cl)P(C)(C)=O | 40.0 ± 0.6 | -84.5 ± 0.6 |
| water | CCCl.CP(C)O | 70.3 ± 0.5 | -6.9 ± 0.5 |
| methanethiol | C.CSP(C)C(C)Cl | 73.0 ± 0.6 | -13.3 ± 0.6 |
| 2-methoxybutadiene | CO/C(C)=C/CCP(C)C(C)Cl | 56.2 ± 2.2 | -19.0 ± 0.8 |